Computed activation energies (gas phase, electronic energies; closed-shell steps only; ±0.6 kcal/mol)

From C=C(C)OO/C=C\C

| product | barrier (kcal/mol) | kind |
|---|---|---|
| CC(=O)CC(C)C=O | 5 | [3,3] sigmatropic shift |

From CCOC(F)/N=N/C

| product | barrier (kcal/mol) | kind |
|---|---|---|
| C=NNC(F)OCC | 67 | [1,3] hydrogen shift |
| C=N/N=C/OCC.F | 70 | loss of hydrogen fluoride |
| CCO/C(F)=N\NC | 71 | [1,3] hydrogen shift |
| C=N/N=C\F.CCO | 84 | loss of ethanol |